Isomers by computed energy, kcal/mol (gas phase, electronic energies; best shapes found; ±0.7 kcal/mol)

isomer,energy
CC(C)[C@@]1(Cl)S[C@@H]1C,0.0
CC(C)=C(Cl)C(C)S,3.3
C/C=C(/Cl)C(C)(C)S,9.0
C[C@@H]1C(C)(C)[C@]1(S)Cl,12.8

---

isomer,energy
C/C(C=S)=C1\OPSCC1=N,0.0
CC1=C([S-])[NH2+]C2=C1OPSC2,3.5
CC(=C=S)C1=C(N)CSPO1,6.7

---

isomer,energy
CCC(C=O)CN(C)N,0.0
CCCC(C=O)N(C)N,1.2
CC[C@@H]1[C@@H](O)[C@H]1N(C)N,16.0

---

isomer,energy
C[C@@H](N)[C@@H](O)C(=O)S,0.0
C[C@@H](N)[C@@H](O)C(O)=S,5.1
CC(N)/C(O)=C(\O)S,13.8
C[C@H]1N[C@](O)(S)[C@@H]1O,21.5

---

isomer,energy
C=C=NC1C=CC(=C)SC1,0.0
C#CN1[C@@H]2C=C[C@@]1(C)SC2,12.5
C#CN1C(C)=CCC1C=S,19.7

---

isomer,energy
N=C1N(S)C=CC1(Cl)CO,0.0
N#CC(Cl)(CO)C/C=N/S,6.7
N=C1N2S[C@@H]2C[C@@]1(Cl)CO,8.2
N[C@@]12OC[C@]1(Cl)CC=[N+]2[S-],11.3
N=C1N(S)C[C@@H]2OC[C@]12Cl,11.9